Calculated reactions and barriers (gas phase, no zero-point energy; from a machine-learned potential)

CO[C@]1(Cl)BN(C)[O:1][C@@H:2]1[OH:3] → COC(Cl)(BN(C)[OH:1])[CH:2]=[O:3] (rearrangement): broken O1–C2, O3–H4; formed O1–H4; barrier 46.6 ± 0.7 kcal/mol, ΔE +9.1 ± 0.7 kcal/mol

CO[C@@]1(Cl)[C@@H](O)ON([CH3:2])[BH:1]1 → CO[C@@]1(Cl)[C@@H](O)O[N+](=[CH2:2])[BH2-:1]1 ([1,3] hydrogen shift): broken C2–H3; formed B1–H3; barrier 52.4 ± 0.7 kcal/mol, ΔE +19.6 ± 0.7 kcal/mol

CO[C@]1(Cl)B[N:1]([CH3:2])[O:3][C@@H]1O → COC(Cl)(B[N:1]=[CH2:2])C(O)[OH:3] (rearrangement): broken N1–O3, C2–H4; formed O3–H4; barrier 63.3 ± 2.1 kcal/mol, ΔE -14.4 ± 0.7 kcal/mol


CN(C=C=[C:2]=[N:1]C)[CH3:3] → CN1C=C=[CH:2][N:1](C)[CH2:3]1 (rearrangement): broken C3–H4; formed N1–C3, C2–H4; barrier 50.2 ± 0.6 kcal/mol, ΔE +14.8 ± 0.6 kcal/mol

CN=[C:1]=C=CN(C)[CH3:2] → C[N-][CH:1]=C=C[N+](C)=[CH2:2] ([1,5] hydrogen shift): broken C2–H3; formed C1–H3; barrier 50.9 ± 0.6 kcal/mol, ΔE +41.0 ± 0.6 kcal/mol

CN(C)C=[C:2]=C=N[CH3:1] → CN(C)/C=[CH:2]/[C]N=[CH2:1] ([1,4] hydrogen shift): broken C1–H3; formed C2–H3; barrier 57.7 ± 0.6 kcal/mol, ΔE +6.7 ± 0.6 kcal/mol

CN(C)C=[C:3]=C=[N:2][CH3:1] → CN(C)/C=[C:3](/C#[N:2])[CH3:1] ([1,3] shift of a group): broken C1–N2; formed C1–C3; barrier 58.5 ± 2.1 kcal/mol, ΔE -39.5 ± 0.6 kcal/mol

CN=C=[C:1]=C[N:2](C)[CH3:3] → CN=C=[C:1](/C=[N:2]/C)[CH3:3] ([1,3] shift of a group): broken N2–C3; formed C1–C3; barrier 69.7 ± 0.6 kcal/mol, ΔE -21.2 ± 0.6 kcal/mol

CN(C)[CH:2]=C=C=[N:1]C → CN(C)[C:2]C#C[NH:1]C ([1,4] hydrogen shift): broken C2–H3; formed N1–H3; barrier 77.9 ± 0.7 kcal/mol, ΔE +26.9 ± 0.6 kcal/mol